Lowest calculated barriers found (electronic energies, gas phase; products apart; closed-shell steps only)

Reactant: C=N[C@@H](CC)[C@H](N)/C=C\C
Product: CC/C=N/CC(C)/C=C/N
Barrier: 142 ± 3 kJ/mol
Reaction energy: -22 ± 3 kJ/mol

Reactant: C=N[C@@H](CC)[C@H](N)/C=C\C
Product: CC/C=N/CC(C)/C=C\N
Barrier: 180 ± 3 kJ/mol
Reaction energy: -30 ± 3 kJ/mol

Reactant: C=N[C@@H](CC)[C@H](N)/C=C\C
Product: C=C/C=C\C(CC)N=C.N
Barrier: 251 ± 3 kJ/mol
Reaction energy: 60 ± 3 kJ/mol

Reactant: C=N[C@@H](CC)[C@H](N)/C=C\C
Product: C=N[C@@H](CC)[C@@H]1N[C@@H]1CC
Barrier: 368 ± 3 kJ/mol
Reaction energy: 45 ± 3 kJ/mol

Reactant: C[C@@H]1C[C@H]2CCO[C@H]21
Product: C1=COCC1.C=CC
Barrier: 280 ± 8 kJ/mol
Reaction energy: 92 ± 1 kJ/mol

Reactant: C[C@@H]1C[C@H]2CCO[C@H]21
Product: C=C[C@@H]1C[C@@H](C)[C@@H]1O
Barrier: 354 ± 1 kJ/mol
Reaction energy: 39 ± 1 kJ/mol

Reactant: C[C@@H]1C[C@H]2CCO[C@H]21
Product: CC(C)C1C=CCO1
Barrier: 432 ± 1 kJ/mol
Reaction energy: -12 ± 1 kJ/mol

Reactant: C=C(C)C(C#N)(CC)CC
Product: C=C.CCC(C#N)=C(C)C
Barrier: 238 ± 3 kJ/mol
Reaction energy: 89 ± 3 kJ/mol

Reactant: C=C(C)C(C#N)(CC)CC
Product: C=C=C.CCC(=C=N)CC
Barrier: 346 ± 3 kJ/mol
Reaction energy: 265 ± 3 kJ/mol

Reactant: C=C(C)C(C#N)(CC)CC
Product: C=C(C)C1(CC)[C]NCC1
Barrier: 394 ± 3 kJ/mol
Reaction energy: 164 ± 3 kJ/mol

Reactant: CC1(N)C=C(O)C1
Product: C=C(O)/C=C(\C)N
Barrier: 110 ± 2 kJ/mol
Reaction energy: -49 ± 2 kJ/mol

Reactant: CC1(N)C=C(O)C1
Product: C=C(O)/C=C(/C)N
Barrier: 169 ± 2 kJ/mol
Reaction energy: -65 ± 2 kJ/mol

Reactant: CC1(N)C=C(O)C1
Product: CC1=CC(=O)C1.N
Barrier: 248 ± 2 kJ/mol
Reaction energy: 7 ± 2 kJ/mol

Reactant: CC1(N)C=C(O)C1
Product: CC1([NH3+])C=C(O)[CH-]1
Barrier: 272 ± 2 kJ/mol
Reaction energy: 256 ± 2 kJ/mol

Reactant: CC1(N)C=C(O)C1
Product: CC(C)(N)C=C=O
Barrier: 310 ± 2 kJ/mol
Reaction energy: -52 ± 2 kJ/mol

Reactant: CC1=C=C(N)CCC1(N)F
Product: CC1=C=C([NH-])CCC1=[NH2+].F
Barrier: 126 ± 3 kJ/mol
Reaction energy: 104 ± 3 kJ/mol

Reactant: CC1=C=C(N)CCC1(N)F
Product: CC1=CC(=N)CCC1(N)F
Barrier: 128 ± 3 kJ/mol
Reaction energy: -176 ± 3 kJ/mol

Reactant: CC1=C=C(N)CCC1(N)F
Product: CC1=C=C(N)CC=C1F.N
Barrier: 306 ± 3 kJ/mol
Reaction energy: 98 ± 3 kJ/mol

Reactant: CC1=C=C(N)CCC1(N)F
Product: CCC(N)=C=C(C)C(=N)F
Barrier: 384 ± 9 kJ/mol
Reaction energy: -32 ± 3 kJ/mol

Reactant: BC1(CC)[C@@H](C)[C@@H]1C
Product: BC(C)/C(=C\C)CC
Barrier: 105 ± 2 kJ/mol
Reaction energy: -12 ± 2 kJ/mol

Reactant: BC1(CC)[C@@H](C)[C@@H]1C
Product: CC[C@@H]1B[C@@H](C)[C@@H]1C
Barrier: 165 ± 2 kJ/mol
Reaction energy: -6 ± 2 kJ/mol

Reactant: BC1(CC)[C@@H](C)[C@@H]1C
Product: BC(CC)/C(C)=C/C
Barrier: 245 ± 9 kJ/mol
Reaction energy: -1 ± 2 kJ/mol

Reactant: CC1CP(C)C(SN)=N1
Product: CC(CP(C)N)N=C=S
Barrier: 259 ± 3 kJ/mol
Reaction energy: -57 ± 3 kJ/mol

Reactant: CC1CP(C)C(SN)=N1
Product: CC1CP(C)SC(N)=N1
Barrier: 288 ± 3 kJ/mol
Reaction energy: -95 ± 3 kJ/mol

Reactant: CC1CP(C)C(SN)=N1
Product: C.CC1=NC(SN)=PC1
Barrier: 290 ± 3 kJ/mol
Reaction energy: 70 ± 3 kJ/mol

Reactant: CC1CP(C)C(SN)=N1
Product: CC1=NC(=S)P(C)C1.N
Barrier: 299 ± 3 kJ/mol
Reaction energy: 19 ± 3 kJ/mol

Reactant: CC1CP(C)C(SN)=N1
Product: C/P=C(\N=C(C)C)SN
Barrier: 408 ± 3 kJ/mol
Reaction energy: 88 ± 3 kJ/mol

Reactant: NCCCC/C(N)=C/O
Product: NCCC/C=C(/[NH3+])[CH-]O
Barrier: 329 ± 3 kJ/mol
Reaction energy: 274 ± 3 kJ/mol

Reactant: NCCCC/C(N)=C/O
Product: NCCC/C=C(\[NH3+])[CH-]O
Barrier: 347 ± 3 kJ/mol
Reaction energy: 284 ± 3 kJ/mol

Reactant: NCCCC/C(N)=C/O
Product: C=CN.CC/C(N)=C/O
Barrier: 403 ± 9 kJ/mol
Reaction energy: 75 ± 3 kJ/mol

Reactant: NCCCC/C(N)=C/O
Product: NC[C@@H]1CC[C@H](N)[C@H]1O
Barrier: 448 ± 3 kJ/mol
Reaction energy: -53 ± 3 kJ/mol